Addition: 10 computed examples (electronic energies, gas phase; relative to separate molecules)

reaction energy, barrier in kJ/mol
CC1=C=CN=C1.C[C@@H]1C[C@@]1(N)S → C[C@@H]1C[C@]1(S)[NH2+][C@]1(C)[C-]=CN=C1: -38 ± 9, 55 ± 9
C=NC12CN1O2.N/N=C(/N)C=O → N=N[C@@](N)(C=O)CN[C@@]12CN1O2: -56 ± 4, 93 ± 4
C=C(O)PCO.CONC#CN → CONC(=C=N)C(C)(O)PCO: -158 ± 4, 99 ± 4
N/N=C1\O[SiH2]1.S=NC1NS1 → NN(S/N=C1\NS1)C1O[SiH2]1: -112 ± 9, 104 ± 9
CC(C)(C)C=O.ClP[C@@H]1N[C@H]1Cl → CC(C)(C)[C@@H](O)P(Cl)[C@@H]1N[C@H]1Cl: -76 ± 4, 137 ± 4
C=C1C=NC1C.O=CCOCl → C=C1C(C)=N[C@@H]1[C@H](O)COCl: -108 ± 3, 142 ± 3
C=C(N)C=S.OC(Cl)CBr → C/C(N)=C\SOC(Cl)CBr: -21 ± 3, 147 ± 3
C#CCNF.CC(F)/N=C/Cl → CC(F)N(C=C=CNF)CCl: -76 ± 3, 166 ± 3
CCCPC.SC1=CCC=N1 → CC[C@@H](PC)[C@@H]1CCC(S)=N1: -109 ± 3, 210 ± 3
C[C@@H]1P[C@@H]1O.C[C@]12N[C@H]1C2=O → C[C@H]1[C@@H](O)P1O[C@H]1[C@@H]2N[C@@]21C: -90 ± 3, 223 ± 3